[1,3] shift of a group: 10 computed examples (gas phase, no zero-point energy; closed-shell steps only; from a machine-learned potential)

(reaction energy; kJ/mol)
- C[C@@]12S[C@@H](C1=C=O)[C@@]2(N)CF → CC1=C2C(=O)S[C@@H]2[C@@]1(N)CF: -95 ± 3
- O=C=C=C=C1CS1 → C=C1SC1=C=C=O: -25 ± 2
- C=C1[C@@H](C)CS[C@@H]1N → CC1CSC/C1=C/N: -5 ± 2
- CC(=O)SC(F)Cl → CC(=S)OC(F)Cl: 26 ± 2
- C=C1[C@@H](C)CS[C@@H]1N → C=C1[C@H]([S-])[NH2+]C[C@@H]1C: 111 ± 2
- C[N+](C)=C(O)CO → C/N=C(\CO)[OH+]C: 159 ± 2
- CNC(=O)S → COC(=N)S: 81 ± 1
- CC(C)=C(C)OC(C)C → CC(=O)C(C)(C)C(C)C: -72 ± 2
- CC/N=C(\C)C(O)(F)F → C=NC(C)(C)C(O)(F)F: 12 ± 3
- CC(C)(C)/C(CF)=C(/O)F → CC(C)=C(CF)C(C)(O)F: -30 ± 3